Dissociation, calculated (electronic energies, gas phase; products in contact; closed-shell steps only; from a machine-learned potential)

(barrier, reaction energy; kcal/mol)
C/C(CCl)=C1/NCCC1C>>C=C(C)C1=[NH+]CCC1C.[Cl-]  12.0 ± 0.7  4.6 ± 0.7
CCCC(Cl)(NC)NO>>CCC/C(NC)=[NH+]/O.[Cl-]  13.9 ± 0.6  -7.8 ± 0.6
CC(=O)CC(C)(N)Br>>CC(=[NH2+])CC(C)=O.[Br-]  17.4 ± 0.6  8.9 ± 0.6
CO[C@@H](C(=O)C(C)C)[C@@H](N)Cl>>COC(C=[NH2+])C(=O)C(C)C.[Cl-]  29.9 ± 0.8  14.9 ± 0.8
OCN1C=C(Br)NC1>>OCN1C=C=[NH+]C1.[Br-]  65.3 ± 2.1  44.9 ± 0.6